Easiest reactions found, calculated (gas phase, electronic energies; reactants and products apart; closed-shell steps only)

From CN1COC(C)(O)O1

| product | reaction energy (eV) | barrier (eV) | kind |
|---|---|---|---|
| CC(=O)OCN(C)O | -0.26 ± 0.02 | 1.53 ± 0.02 |  |
| CC(=O)ON(C)CO | -0.23 ± 0.02 | 1.74 ± 0.03 |  |
| C=NCOC(C)(O)O | -0.98 ± 0.02 | 2.42 ± 0.02 |  |
| C=C1OCN(C)O1.O | 1.02 ± 0.02 | 2.85 ± 0.02 | loss of water |
| C=C(O)ON(C)CO | 0.82 ± 0.02 | 3.00 ± 0.02 |  |

From C#CC=C=C.c1c[nH]cn1

| product | reaction energy (eV) | barrier (eV) | kind |
|---|---|---|---|
| C=C=CC1=C[C@@H]2N=C[C@H]1N2 | -0.46 ± 0.03 | 1.36 ± 0.03 | [4+2] cycloaddition |
| C=C1C=C=C[C@@H]2NC=N[C@H]12 | -0.50 ± 0.03 | 1.51 ± 0.03 | [4+2] cycloaddition |
| C#C[C@@H](C=C)[C@@H]1C=NC=N1 | -0.78 ± 0.03 | 2.05 ± 0.03 | addition |
| C=C=CC(=C)C1C=NC=N1 | -1.04 ± 0.03 | 2.12 ± 0.03 | addition |

From N#CN1[C@@H](N)CC[C@@H]1Cl

| product | reaction energy (eV) | barrier (eV) | kind |
|---|---|---|---|
| N=C=NC(Cl)CCC=N | 0.79 ± 0.03 | 1.65 ± 0.03 |  |
| N#CNC(Cl)CCC=N | 0.42 ± 0.03 | 1.95 ± 0.03 |  |
| N#CN1C[C@@H](Cl)C[C@@H]1N | 0.11 ± 0.03 | 2.99 ± 0.03 |  |
| N.N#CN1C=CCC1Cl | 0.89 ± 0.03 | 3.19 ± 0.03 | loss of ammonia |
| N=C=NC(N)C/C=C\Cl | 0.88 ± 0.03 | 3.61 ± 0.03 |  |
| CCC(Cl)N(C#N)C=N | 0.52 ± 0.03 | 4.59 ± 0.03 |  |

From CC[C@@]1(S)[C@@H](O)CN1O

| product | reaction energy (eV) | barrier (eV) | kind |
|---|---|---|---|
| CCC(=S)C(O)CNO | -0.29 ± 0.03 | 2.71 ± 0.03 |  |
| CC[C@]1(S)N=C[C@@H]1O.O | -0.77 ± 0.03 | 2.75 ± 0.03 | loss of water |
| CCC(S)(C=O)N(C)O | -0.22 ± 0.03 | 3.56 ± 0.03 |  |

From C#COPCF.CC1C=CN2C=C1O2

| product | reaction energy (eV) | barrier (eV) | kind |
|---|---|---|---|
| CC1=CC(/C=C/OPCF)N2C=C1O2 | -2.00 ± 0.04 | 2.09 ± 0.04 | addition |

From CCCC(O)c1ccc(C#N)cc1

| product | reaction energy (eV) | barrier (eV) | kind |
|---|---|---|---|
| CCC.N#Cc1ccc(C=O)cc1 | 0.55 ± 0.04 | 3.95 ± 0.04 |  |
| CCCC=O.N#Cc1ccccc1 | 0.66 ± 0.04 | 4.09 ± 0.10 |  |

From C1=CCC=C1.C=C=C

| product | reaction energy (eV) | barrier (eV) | kind |
|---|---|---|---|
| C=C1C[C@@H]2C=C[C@H]1C2 | -1.71 ± 0.02 | 0.85 ± 0.01 | [4+2] cycloaddition |
| C=C(C)C1C=CC=C1 | -1.61 ± 0.01 | 1.36 ± 0.01 | addition |
| C=CCC1C=CC=C1 | -1.49 ± 0.01 | 1.39 ± 0.01 | addition |
| C#CCC1C=CCC1 | -0.85 ± 0.01 | 1.55 ± 0.01 | addition |

From C[C@@H]1C[C@H](N)C[C@]1(C)Cl

| product | reaction energy (eV) | barrier (eV) | kind |
|---|---|---|---|
| C=C1C[C@@H](N)C[C@H]1C.Cl | 0.95 ± 0.03 | 1.94 ± 0.03 | loss of hydrogen chloride |
| C[C@@H]1CC=C[C@]1(C)Cl.N | 0.63 ± 0.03 | 2.92 ± 0.03 | loss of ammonia |
| CC(CC=N)C(C)(C)Cl | 0.56 ± 0.03 | 4.24 ± 0.03 |  |
| CC(C)C(C)(Cl)CC=N | 0.53 ± 0.03 | 4.32 ± 0.03 |  |

From C1OC2NN=C12

| product | reaction energy (eV) | barrier (eV) | kind |
|---|---|---|---|
| N=NC1=COC1 | -1.42 ± 0.02 | 0.71 ± 0.02 | ring opening |
| N#CCOC=N | -3.85 ± 0.02 | 1.09 ± 0.09 |  |
| C=O.N#CC=N | -2.76 ± 0.02 | 1.35 ± 0.02 | loss of formaldehyde |
| C=C=NNC=O | -2.52 ± 0.02 | 2.11 ± 0.09 |  |
| OCC1=NN=C1 | -0.75 ± 0.02 | 2.68 ± 0.02 |  |

From C=C=C.NO

| product | reaction energy (eV) | barrier (eV) | kind |
|---|---|---|---|
| C=C(C)ON | -1.48 ± 0.02 | 2.08 ± 0.02 | addition |

From Cn1[pH]ccc1=S.N#C/N=C1\CO1

| product | reaction energy (eV) | barrier (eV) | kind |
|---|---|---|---|
| CN1P[C@@H]2N=C=N[C@@]3(CO3)[C@@H]2C1=S | 0.08 ± 0.04 | 1.36 ± 0.04 | [4+2] cycloaddition |
| N=C=NC1(Cn2[pH]ccc2=S)CO1 | -1.05 ± 0.04 | 3.02 ± 0.04 | addition |

From NC1=NN(Br)CC(F)C1

| product | reaction energy (eV) | barrier (eV) | kind |
|---|---|---|---|
| N[C@@]1(Br)C[C@@H](F)CN=N1 | -0.39 ± 0.03 | 0.98 ± 0.03 | [1,3] shift of a group |
| Br.N=C1CC(F)CN=N1 | 0.30 ± 0.03 | 1.22 ± 0.03 | loss of hydrogen bromide |
| N=C1CC(F)CN(Br)N1 | 0.00 ± 0.03 | 1.96 ± 0.03 | [1,3] hydrogen shift |
| C=C(N)/N=N/Br.C=CF | 1.65 ± 0.03 | 2.57 ± 0.03 | retro-[4+2] cycloaddition |